Lowest calculated barriers found (gas phase, no zero-point energy; products apart; closed-shell steps only)

Reactions of C=C1CCC2=C(F)C1CCS2
→ C=C.C=C1C=C(F)C(=S)CC1: barrier 1.01 ± 0.04 eV, ΔE -0.26 ± 0.04 eV
→ F[C@@]12[C@H]3CCS[C@@]14CC[C@@]32C4: barrier 3.89 ± 0.03 eV, ΔE 2.48 ± 0.04 eV

* * *

Reactions of CO[C@@H](F)SC[C@H]1CO1
→ COC(F)S/C=C/CO: barrier 2.67 ± 0.03 eV, ΔE -0.38 ± 0.03 eV
→ COC(F)S/C=C\CO: barrier 2.68 ± 0.03 eV, ΔE -0.38 ± 0.03 eV
→ COC(F)SCCC=O: barrier 2.75 ± 0.09 eV, ΔE -0.94 ± 0.03 eV
→ COC(F)SCC(C)=O: barrier 2.75 ± 0.09 eV, ΔE -1.21 ± 0.03 eV
→ COCC1CO1.FC=S: barrier 3.17 ± 0.03 eV, ΔE 1.13 ± 0.03 eV